[1,4] hydrogen shift, calculated reaction energy and barrier (gas phase, electronic energies; closed-shell steps only; from a machine-learned potential, ±0.6 kcal/mol)

(reaction energy, barrier; kcal/mol)
- CC(=N)C1CCC(=C=O)N1S → CC(=N)C1CCC(C=O)=[N+]1[S-]: -16.3, 20.7
- C=C=C(CC)NCC → C=C[C-](CC)/[NH+]=C\C: 10.9, 37.2
- C=C=C(F)N(N)CC → C=C[C-](F)/[N+](N)=C\C: 10.6, 37.3
- C=NC(Cl)=C=COCC → [CH]/N=C(Cl)/C=C/OCC: 12.8, 51.2
- CN1CCC([SiH3])C=C1CF → C=[N+]1CCC([SiH3])C[C-]1CF: 28.8, 82.8